Computed reactions, easiest found (gas phase, electronic energies; reactants and products apart)

Reactant: CC[C@@](S)(C(O)O)[C@@H]1CS1
Product: CC[C@@](S)(C=O)[C@@H]1CS1.O
Reaction energy: +41 ± 3 kJ/mol
Barrier: 199 ± 3 kJ/mol

Reactant: CC[C@@](S)(C(O)O)[C@@H]1CS1
Product: C=C(S)C(S)(CC)C(O)O
Reaction energy: +17 ± 3 kJ/mol
Barrier: 245 ± 9 kJ/mol

Reactant: CC[C@@](S)(C(O)O)[C@@H]1CS1
Product: CCC(S)(/C=C/S)C(O)O
Reaction energy: +13 ± 3 kJ/mol
Barrier: 256 ± 9 kJ/mol

Reactant: CC[C@@](S)(C(O)O)[C@@H]1CS1
Product: C/C=C(\C(O)O)C1CS1.S
Reaction energy: +90 ± 3 kJ/mol
Barrier: 264 ± 9 kJ/mol

Reactant: CC[C@@](S)(C(O)O)[C@@H]1CS1
Product: CCC(S)(C(O)O)C1[CH-][SH+]1
Reaction energy: +236 ± 3 kJ/mol
Barrier: 302 ± 3 kJ/mol

* * *

Reactant: CCC(C)N(O)/C(C#N)=C/F
Product: CCC(C)/[N+]([O-])=C(\C#N)CF
Reaction energy: -43 ± 3 kJ/mol
Barrier: 123 ± 3 kJ/mol

Reactant: CCC(C)N(O)/C(C#N)=C/F
Product: C/C=C/C.N#C/C(CF)=N/O
Reaction energy: +42 ± 3 kJ/mol
Barrier: 215 ± 3 kJ/mol

Reactant: CCC(C)N(O)/C(C#N)=C/F
Product: CC/C(C)=N\C(C#N)=C\F.O
Reaction energy: -120 ± 3 kJ/mol
Barrier: 268 ± 3 kJ/mol

Reactant: CCC(C)N(O)/C(C#N)=C/F
Product: CCC(C)N=O.N=C=C=CF
Reaction energy: +236 ± 3 kJ/mol
Barrier: 281 ± 3 kJ/mol

Reactant: CCC(C)N(O)/C(C#N)=C/F
Product: CC/C(C)=N\O.N=C=C=CF
Reaction energy: +162 ± 3 kJ/mol
Barrier: 301 ± 3 kJ/mol

* * *

Reactant: C#CCC[Si](C)(C)Cl.C=CO
Product: C[Si](C)(Cl)CC/C=C/CC=O
Reaction energy: -184 ± 3 kJ/mol
Barrier: 123 ± 3 kJ/mol

Reactant: C#CCC[Si](C)(C)Cl.C=CO
Product: CC(O)C=C=CC[Si](C)(C)Cl
Reaction energy: -111 ± 3 kJ/mol
Barrier: 157 ± 3 kJ/mol

Reactant: C#CCC[Si](C)(C)Cl.C=CO
Product: C.C#CCC[Si](C)(Cl)OC=C
Reaction energy: -106 ± 3 kJ/mol
Barrier: 199 ± 3 kJ/mol